Lowest calculated barriers found (gas phase, no zero-point energy; reactants and products apart; closed-shell steps only)

Reactant: C=C=C=CS
Product: CC#CC=S
Barrier: 183 ± 2 kJ/mol
Reaction energy: -47 ± 1 kJ/mol

Reactant: C=C=C=CS
Product: C=C=CC=S
Barrier: 196 ± 2 kJ/mol
Reaction energy: -51 ± 1 kJ/mol

Reactant: C=C=C=CS
Product: C=CC1=CS1
Barrier: 223 ± 8 kJ/mol
Reaction energy: 21 ± 2 kJ/mol

Reactant: C=C=C=CS
Product: C#CC(=C)S
Barrier: 262 ± 2 kJ/mol
Reaction energy: -26 ± 1 kJ/mol

Reactant: C=C=C=CS
Product: C#CC#C.S
Barrier: 291 ± 1 kJ/mol
Reaction energy: 107 ± 2 kJ/mol

Reactant: C=C=C=CS
Product: SC=C1C=C1
Barrier: 343 ± 2 kJ/mol
Reaction energy: 69 ± 2 kJ/mol

* * *

Reactant: CC1=C[C@H]2C=C[C@]1(C)C2
Product: C=C1[C@H]2[C@H]3C[C@]1(C)C[C@H]32
Barrier: 233 ± 2 kJ/mol
Reaction energy: -39 ± 2 kJ/mol

* * *

Reactant: C=C1C(C)P1C.O/C=N/C1CS1
Product: C[C@H]1[C@H](C[C@@H](O)/N=C2/CS2)P1C
Barrier: 154 ± 4 kJ/mol
Reaction energy: -82 ± 4 kJ/mol

Reactant: C=C1C(C)P1C.O/C=N/C1CS1
Product: C[C@H]1P(C)[C@@]1(C)[C@@H](O)/N=C1/CS1
Barrier: 179 ± 4 kJ/mol
Reaction energy: -76 ± 4 kJ/mol

Reactant: C=C1C(C)P1C.O/C=N/C1CS1
Product: C[C@H]1[C@H](CO/C=N/[C@H]2CS2)P1C
Barrier: 221 ± 4 kJ/mol
Reaction energy: -89 ± 4 kJ/mol

* * *

Reactant: C/C=C(\Br)ON.CCN1C=C1
Product: C=C[C@](Br)(ON)[C@@H]1CN1CC
Barrier: 104 ± 3 kJ/mol
Reaction energy: -294 ± 3 kJ/mol

* * *

Reactant: CO[C@]1(C)CCO[C@]1(C)N
Product: C=C(N)C(C)(CCO)OC
Barrier: 225 ± 3 kJ/mol
Reaction energy: 54 ± 3 kJ/mol

Reactant: CO[C@]1(C)CCO[C@]1(C)N
Product: COC(C)(CCO)C(C)=N
Barrier: 237 ± 3 kJ/mol
Reaction energy: 35 ± 3 kJ/mol

Reactant: CO[C@]1(C)CCO[C@]1(C)N
Product: C=C1CCOC1(C)N.CO
Barrier: 288 ± 3 kJ/mol
Reaction energy: 76 ± 3 kJ/mol

Reactant: CO[C@]1(C)CCO[C@]1(C)N
Product: C=C1OCCC1(C)OC.N
Barrier: 304 ± 3 kJ/mol
Reaction energy: 74 ± 3 kJ/mol

Reactant: CO[C@]1(C)CCO[C@]1(C)N
Product: CO[C@]1(C)[C@H](CO)[C@]1(C)N
Barrier: 357 ± 3 kJ/mol
Reaction energy: 92 ± 3 kJ/mol

* * *

Reactant: CS(=O)COC=O
Product: [CH2-][S+]1COC(O)O1
Barrier: 204 ± 2 kJ/mol
Reaction energy: 111 ± 2 kJ/mol

Reactant: CS(=O)COC=O
Product: [CH2-][S+](O)COC=O
Barrier: 215 ± 2 kJ/mol
Reaction energy: 119 ± 2 kJ/mol

Reactant: CS(=O)COC=O
Product: C[S+]1[CH-]OC(O)O1
Barrier: 235 ± 2 kJ/mol
Reaction energy: 200 ± 2 kJ/mol

Reactant: CS(=O)COC=O
Product: O=S1COC(O)C1
Barrier: 330 ± 2 kJ/mol
Reaction energy: -3 ± 2 kJ/mol

Reactant: CS(=O)COC=O
Product: O=C=O.[CH2-][S+](C)O
Barrier: 337 ± 9 kJ/mol
Reaction energy: 14 ± 2 kJ/mol